Isomers by computed energy, kJ/mol (electronic energies, gas phase; best shapes found; ±2 kJ/mol)

| isomer | energy |
|---|---|
| FC(=S)C(S)Br | 0 |
| FC(S)(Br)C=S | 34 |
| F[C@]1(Br)S[C@@H]1S | 35 |

| isomer | energy |
|---|---|
| CC(O)CC/C=N\O | 0 |
| CC1CCN(CO)O1 | 23 |
| CC(O)CCCN=O | 69 |
| CCCC(C)ON=O | 82 |
| CC1CCCN(O)O1 | 105 |
| C=CCCCN(O)O | 176 |